Computed reactions, easiest found (electronic energies, gas phase; products apart; closed-shell steps only; from a machine-learned potential)

reaction, barrier, reaction energy (kJ/mol)
C[SiH](O)/C(Br)=C(\O)CCl>>C[Si@@H](O)[C@@H](Br)C(=O)CCl  227 ± 3  -24 ± 3
C[SiH](O)/C(Br)=C(\O)CCl>>C[SiH](O)O.ClCC#CBr  229 ± 3  +72 ± 3
C[SiH](O)/C(Br)=C(\O)CCl>>C[Si@@H](O)[C@H](Br)C(=O)CCl  234 ± 3  -22 ± 3
C[SiH](O)/C(Br)=C(\O)CCl>>C.O=C(CCl)/C(Br)=[SiH]\O  235 ± 3  +157 ± 3
C[SiH](O)/C(Br)=C(\O)CCl>>C.O=[SiH]/C(Br)=C(\O)CCl  264 ± 3  +192 ± 3
C[SiH](O)/C(Br)=C(\O)CCl>>C=C(O)/C(Br)=[Si](/C)O.Cl  266 ± 9  +147 ± 3
C[SiH](O)/C(Br)=C(\O)CCl>>C=C(O)/C(Br)=[Si](\C)O.Cl  267 ± 9  +147 ± 3
C[SiH](O)/C(Br)=C(\O)CCl>>C[SiH](O)C(Br)=C=CCl.O  360 ± 3  +136 ± 3
C[SiH](O)/C(Br)=C(\O)CCl>>C[Si@@H]1O[C@@]1(Br)[C@@H](O)CCl  361 ± 3  +141 ± 3
C[SiH](O)/C(Br)=C(\O)CCl>>CCl.C[SiH](O)C(Br)=C=O  410 ± 3  +77 ± 3
C[C@@H](O)C#C[C@@H](C)Br>>CC=C=C(Br)C(C)O  185 ± 2  -7 ± 2
C[C@@H](O)C#C[C@@H](C)Br>>Br.CC=C=C=C(C)O  211 ± 3  +84 ± 3
C[C@@H](O)C#C[C@@H](C)Br>>Br.C=CC#CC(C)O  213 ± 2  +78 ± 2
C[C@@H](O)C#C[C@@H](C)Br>>CC=C=C(O)C(C)Br  286 ± 2  -15 ± 2
C[C@@H](O)C#C[C@@H](C)Br>>CC=C=C=C(C)Br.O  294 ± 2  +72 ± 2
C[C@@H](O)C#C[C@@H](C)Br>>C#CC(C)Br.CC=O  327 ± 2  +65 ± 2
C[C@@H](O)C#C[C@@H](C)Br>>C[C@@H](Br)/C=C1/O[C@@H]1C  334 ± 2  +7 ± 2
CNC(=O)C(C)(C)C(C)(C)P>>CNPC(C)(C)C(C)(C)C=O  307 ± 3  +52 ± 3
CNC(=O)C(C)(C)C(C)(C)P>>CC(C)C(C)(C)P.CN=C=O  368 ± 3  +73 ± 3
OC1NNCNS1>>O=CNNCNS  185 ± 2  -21 ± 2
OC1NNCNS1>>NNCNSC=O  193 ± 2  +6 ± 2
OC1NNCNS1>>C1=NNCNS1.O  217 ± 2  +12 ± 2
OC1NNCNS1>>C=NSC(O)NN  247 ± 2  +47 ± 2
OC1NNCNS1>>C=NNC(O)SN  265 ± 2  +22 ± 2
OC1NNCNS1>>OC1[NH2+]N[CH-]NS1  329 ± 2  +312 ± 2
C=C(C)C(=N)[C@@H](N)[C@H](C)N>>CC(C)=C=N.CC(N)C=N  267 ± 3  +117 ± 3
C=C(C)C(=N)[C@@H](N)[C@H](C)N>>C=C(C)C(=N)C=N.CCN  430 ± 3  +85 ± 3
C=COC(=O)CCC(=O)O>>C=COC1(O)CCC(=O)O1  207 ± 2  +46 ± 2
C=COC(=O)CCC(=O)O>>C=COC1=CCC(O)(O)O1  238 ± 2  +152 ± 2
C=COC(=O)CCC(=O)O>>C=COC1(O)CC=C(O)O1  243 ± 2  +146 ± 2
C=COC(=O)CCC(=O)O>>CC1OC(=O)CC=C(O)O1  258 ± 2  +64 ± 2
C=COC(=O)CCC(=O)O>>C#C.O=C(O)CCC(=O)O  260 ± 2  +128 ± 2
C=COC(=O)CCC(=O)O>>CC=O.O=C=CCC(=O)O  276 ± 2  +123 ± 2
C=COC(=O)CCC(=O)O>>C=COC(=O)CC=C(O)O  322 ± 2  +104 ± 2
C=COC(=O)CCC(=O)O>>C=COC(=O)CC.O=C=O  327 ± 2  -19 ± 2
C=COC(=O)CCC(=O)O>>C=COC(=O)CC=C=O.O  347 ± 2  +182 ± 2
CC(C)(O)CNS>>C=C(C)CNS.O  279 ± 2  +70 ± 2
CC(C)(O)CNS>>CC(C)=CNS.O  306 ± 2  +58 ± 2
CC(C)(O)CNS>>CC(C)(O)C=N.S  326 ± 2  +13 ± 2
CC(C)(O)CNS>>C.CC(=O)CNS  368 ± 2  +42 ± 2
CC(C)(O)CNS>>CC(C)=O.CNS  396 ± 2  +54 ± 2
CCC/C(N)=C(/C=O)OCC>>CCCC(=N)/C(=C\O)OCC  37 ± 3  +22 ± 3
CCC/C(N)=C(/C=O)OCC>>CCCC(N)=C=C=O.CCO  394 ± 3  +108 ± 3
CC/C(=C\N(C)C)CN>>C=C(CC)C(N)N(C)C  269 ± 3  -8 ± 3
CC/C(=C\N(C)C)CN>>CC[C@@H]1[C@H](N)[C@H]1N(C)C  306 ± 3  +19 ± 3
B/C=C/C(=C\CC)CC>>BC/C=C(\C=C\C)CC  169 ± 3  +9 ± 3
B/C=C/C(=C\CC)CC>>BC/C=C(/CC)C1CC1  293 ± 9  +61 ± 3
COO[C@@H](S)[C@@H](NO)N(C)C>>CN(C)C(C=S)NO.COO  188 ± 3  +79 ± 3
COO[C@@H](S)[C@@H](NO)N(C)C>>COOC(S)C(=N)N(C)C.O  261 ± 3  -153 ± 3
COO[C@@H](S)[C@@H](NO)N(C)C>>COO/C=C(\NO)N(C)C.S  285 ± 3  +63 ± 3
CC(=O)N/C=N/N>>C=C([O-])/[NH+]=C\NN  163 ± 2  +150 ± 2
CC(=O)N/C=N/N>>C/C(O)=N\C=N\N  171 ± 2  +36 ± 2
CC(=O)N/C=N/N>>CC(=O)/N=C/NN  197 ± 2  +1 ± 2
CC(=O)N/C=N/N>>CC(=O)N/[C-]=N/[NH3+]  230 ± 2  +199 ± 2
CC(=O)N/C=N/N>>C=C(O)N/C=N/N  291 ± 2  +74 ± 2
CC(=O)N/C=N/N>>C.N/N=C/N=C=O  358 ± 2  +60 ± 2